Calculated reactions, lowest barriers found (electronic energies, gas phase; products apart; machine-learned potential)

CCCOCC(C)([SiH3])Cl
- CCCOCC(C)[SiH2]Cl: ΔE -1.63 ± 0.03 eV; activation energy 2.01 ± 0.03 eV
- CCCO/C=C(/C)[SiH3].Cl: ΔE 0.60 ± 0.03 eV; activation energy 2.23 ± 0.03 eV  (loss of hydrogen chloride)
- CCCO/C=C(\C)[SiH3].Cl: ΔE 0.54 ± 0.03 eV; activation energy 2.26 ± 0.03 eV  (loss of hydrogen chloride)
- C=C([SiH3])COCCC.Cl: ΔE 0.82 ± 0.03 eV; activation energy 2.44 ± 0.03 eV  (loss of hydrogen chloride)
- CC([SiH3])(Cl)C=O.CCC: ΔE 0.20 ± 0.03 eV; activation energy 3.95 ± 0.09 eV
C=NC[C@H]1NCO[C@H]1C
- C=NC.CC1C=NCO1: ΔE 0.69 ± 0.03 eV; activation energy 2.20 ± 0.03 eV
- C=[NH+][CH2-].CC1C=NCO1: ΔE 2.06 ± 0.03 eV; activation energy 2.53 ± 0.03 eV
- C=NC[C@@H](N=C)[C@H](C)O: ΔE 0.23 ± 0.03 eV; activation energy 2.74 ± 0.03 eV
- C[C@@H]1OCN2CNC[C@H]12: ΔE -0.47 ± 0.03 eV; activation energy 2.75 ± 0.03 eV
- C=CC(CN=C)NCO: ΔE 0.50 ± 0.03 eV; activation energy 2.92 ± 0.03 eV
- C=NC/C(=C/C)NCO: ΔE 0.24 ± 0.03 eV; activation energy 3.69 ± 0.03 eV
- C=NCCOC(C)C=N: ΔE 0.49 ± 0.03 eV; activation energy 3.85 ± 0.09 eV